Computed reactions, easiest found (gas phase, no zero-point energy; products apart)

reactant: C=C1C=C=C(O)SN1
product: C=C1C=CC(=O)SN1
barrier: 88 ± 2 kJ/mol
reaction energy: -203 ± 2 kJ/mol

reactant: C=C1C=C=C(O)SN1
product: C#CC(O)=S.C=C=N
barrier: 178 ± 3 kJ/mol
reaction energy: +34 ± 2 kJ/mol

reactant: C=C1C=C=C(O)SN1
product: C/C(C=C=C=O)=[NH+]/[S-]
barrier: 186 ± 3 kJ/mol
reaction energy: -59 ± 2 kJ/mol

reactant: C=C1C=C=C(O)SN1
product: C=C(C=C=C=O)NS
barrier: 203 ± 2 kJ/mol
reaction energy: -51 ± 2 kJ/mol

reactant: C=C1C=C=C(O)SN1
product: C=C=CC#CO.N=S
barrier: 251 ± 3 kJ/mol
reaction energy: +250 ± 9 kJ/mol


reactant: C=C(Cl)OC(C)CCC
product: C/C=C\CC.CC(=O)Cl
barrier: 160 ± 3 kJ/mol
reaction energy: -13 ± 3 kJ/mol

reactant: C=C(Cl)OC(C)CCC
product: C=CCCC.CC(=O)Cl
barrier: 160 ± 3 kJ/mol
reaction energy: -8 ± 3 kJ/mol

reactant: C=C(Cl)OC(C)CCC
product: C#CCl.CCCC(C)O
barrier: 342 ± 3 kJ/mol
reaction energy: +171 ± 3 kJ/mol


reactant: CC(C)N=C=C=CO
product: C=CC.N#C/C=C\O
barrier: 147 ± 3 kJ/mol
reaction energy: -68 ± 2 kJ/mol

reactant: CC(C)N=C=C=CO
product: CC(C)N=C=CC=O
barrier: 151 ± 2 kJ/mol
reaction energy: -96 ± 2 kJ/mol

reactant: CC(C)N=C=C=CO
product: C=CC.N#C/C=C/O
barrier: 156 ± 2 kJ/mol
reaction energy: -58 ± 2 kJ/mol

reactant: CC(C)N=C=C=CO
product: CC(C)NC#CC=O
barrier: 175 ± 2 kJ/mol
reaction energy: -22 ± 2 kJ/mol

reactant: CC(C)N=C=C=CO
product: CC(C)/C(C#N)=C\O
barrier: 300 ± 9 kJ/mol
reaction energy: -171 ± 2 kJ/mol


reactant: CC(C)/C(C#CCl)=C/O
product: CC(C)C(=C=CCl)C=O
barrier: 160 ± 3 kJ/mol
reaction energy: -45 ± 3 kJ/mol

reactant: CC(C)/C(C#CCl)=C/O
product: CC1(C)C(=C/O)/C1=C\Cl
barrier: 328 ± 9 kJ/mol
reaction energy: +27 ± 3 kJ/mol